Loss of hydrogen bromide, calculated reaction energy and barrier (electronic energies, gas phase; reactants and products apart; closed-shell steps only; from a machine-learned potential, ±0.6 kcal/mol)

reaction energy, barrier in kcal/mol
- Cl[C@H](Br)CC[C@H]1C=N1 → Br.Cl/C=C\CC1C=N1: 18.5, 56.7
- CCCC(C)(Br)CC → Br.C/C=C(/C)CCC: 22.0, 48.2
- CO/C=C/SC1(Br)N=NCN1 → Br.CO/C=C/Sc1nnc[nH]1: -14.6, 13.6
- NC1=CCCOCC1Br → Br.NC1=CCOCC=C1: 18.7, 42.1
- BrCC#CCBr.C=C1NCON1 → Br.C=C=C=CBr.CC1=NOCN1: 8.4, 26.8
- CCCC(C)(Br)CC → Br.C=C(CC)CCC: 23.1, 45.7